Loss of water, calculated (gas phase, no zero-point energy; closed-shell steps only; machine-learned potential, ±2 kJ/mol)

(barrier; kJ/mol)
CC(=O)CCNO → CC(=O)CC=N.O: 264
OC(S)/C(S)=C/F → F/C=C(\S)C=S.O: 157
CC1=C(CO)CCC(C)O1 → C=C1CCC(C)OC1=C.O: 263
OC1CCC(F)=NC1 → FC1=NC=CCC1.O: 292
O[C@H](CF)[C@@]1(Cl)CN1 → F/C=C/C1(Cl)CN1.O: 334
C=C1SCC1(O)S → C=C1SCC1=S.O: 165
N=C1CN1O → N=C1C=N1.O: 248
N[C@H](CO)[C@H](C=O)CF → C=C(N)C(C=O)CF.O: 323
CC1=C(C)N(O)CC1 → CC1=CCN=C1C.O: 175
CS[C@H](O)[C@@H]1N[C@@]1(C)F → CS/C=C1\NC1(C)F.O: 318